Easiest reactions found, calculated (gas phase, electronic energies; products apart; closed-shell steps only; from a machine-learned potential)

C=CCP(F)CCC
- C=CC.CC/C=P/F: barrier 191 ± 2 kJ/mol   energy change 106 ± 2 kJ/mol  (loss of propene)
- C=C/C=P/CCC.F: barrier 270 ± 2 kJ/mol   energy change 152 ± 2 kJ/mol  (loss of hydrogen fluoride)
- C=CC/P=C/CC.F: barrier 279 ± 2 kJ/mol   energy change 167 ± 2 kJ/mol  (loss of hydrogen fluoride)


C#CC[C@@H]1CC[C@@H](Br)C1
- Br.C#CCC1C=CCC1: barrier 213 ± 3 kJ/mol   energy change 89 ± 3 kJ/mol  (loss of hydrogen bromide)
- Br.C#CCC1CC=CC1: barrier 213 ± 3 kJ/mol   energy change 88 ± 3 kJ/mol  (loss of hydrogen bromide)


C=C(O)C(Cl)C(C)(C)OC
- COC(C)(C)C(Cl)C(C)=O: barrier 253 ± 3 kJ/mol   energy change -39 ± 3 kJ/mol  ([1,3] hydrogen shift)
- C/C(O)=C/Cl.C=C(C)OC: barrier 262 ± 3 kJ/mol   energy change 67 ± 3 kJ/mol
- C=C(O)C(Cl)=C(C)C.CO: barrier 284 ± 3 kJ/mol   energy change 77 ± 3 kJ/mol  (loss of methanol)
- C=C(C)C(Cl)C(=C)O.CO: barrier 310 ± 3 kJ/mol   energy change 77 ± 3 kJ/mol  (loss of methanol)
- C#CC(Cl)C(C)(C)OC.O: barrier 354 ± 3 kJ/mol   energy change 138 ± 3 kJ/mol  (loss of water)
- CC(C)=O.CC/C(O)=C/Cl: barrier 355 ± 3 kJ/mol   energy change -18 ± 3 kJ/mol  (loss of acetone)
- C=C(O)C(Cl)C(C)C.C=O: barrier 374 ± 9 kJ/mol   energy change 45 ± 3 kJ/mol  (loss of formaldehyde)


CC[C@@H](N)[C@H]1CC[C@@H]1NC
- CC/C=C1\CCC1NC.N: barrier 308 ± 3 kJ/mol   energy change 73 ± 3 kJ/mol  (loss of ammonia)
- C/C=C/[C@H]1CC[C@@H]1NC.N: barrier 318 ± 3 kJ/mol   energy change 67 ± 3 kJ/mol  (loss of ammonia)
- CC[C@@H](N)[C@H](/C=N/C)CC: barrier 375 ± 3 kJ/mol   energy change -31 ± 3 kJ/mol
- CC.CN[C@H]1CC[C@@H]1C=N: barrier 434 ± 3 kJ/mol   energy change 82 ± 3 kJ/mol  (loss of ethane)
- C/C=C/N.CNC1CCC1: barrier 477 ± 3 kJ/mol   energy change 101 ± 3 kJ/mol